Loss of methanol, calculated (gas phase, no zero-point energy; products apart; closed-shell steps only; from a machine-learned potential, ±0.7 kcal/mol)

(barrier, reaction energy; kcal/mol)
COC(S)(C(=S)Cl)C(C)(C)Cl | CC(C)(Cl)C(=S)C(=S)Cl.CO | 40 | 12
CO[C@@H](O)O[C@@H](N)OO | CO.NC(OO)OC=O | 46 | 6
COCC(=C=CO)OC | CO.COCC#CC=O | 49 | 14
CNC(COC)(OC)P(C)[SiH3] | CN/C(=C/OC)P(C)[SiH3].CO | 52 | 12
CNC(COC)(OC)P(C)[SiH3] | C/N=C(\COC)P(C)[SiH3].CO | 54 | 9
COC1(C)CCC(S)=C(C)N1 | CC1=NC(C)=C(S)CC1.CO | 56 | 16
COC(=O)OC(C)(C)N | CC1(C)NC(=O)O1.CO | 66 | 25
CO[C@@H]1CSC(=O)[C@H](C)C1 | CC1C=CCSC1=O.CO | 70 | 18
CO/C(CP(C)O)=C(/Cl)CN | CO.CP(O)C=C=C(Cl)CN | 73 | 29
CO[C@@H](C)C[C@@](C)(O)Cl | C/C=C/C(C)(O)Cl.CO | 73 | 22
CO[C@@H](C)[C@](N)(Cl)CS | C=CC(N)(Cl)CS.CO | 82 | 25
BCN(CO)C(C)C | B/C=N\C(C)C.CO | 83 | 19